Computed reactions, easiest found (gas phase, no zero-point energy; reactants and products apart; closed-shell steps only; machine-learned potential)

Reactions of C=C(CC(CC)C(=C)O)OC
  CC[C@@H]1C[C@@](C)(OC)CC1=O   Ea = 180 ± 2 kJ/mol; reaction energy -102 ± 2 kJ/mol
  C=C1O[C@@](C)(OC)C[C@H]1CC   Ea = 183 ± 2 kJ/mol; reaction energy -60 ± 2 kJ/mol
  C=C(CC(CC)C(C)=O)OC   Ea = 249 ± 2 kJ/mol; reaction energy -43 ± 2 kJ/mol  ([1,3] hydrogen shift)
  C=C=C(CC)CC(=C)OC.O   Ea = 392 ± 2 kJ/mol; reaction energy 121 ± 2 kJ/mol  (loss of water)
  C=C(CCCC)OC.C=C=O   Ea = 403 ± 2 kJ/mol; reaction energy 75 ± 2 kJ/mol  (loss of ketene)

* * *

Reactions of CC=C=C=NCCO
  C/C=C/C#N.C=CO   Ea = 158 ± 2 kJ/mol; reaction energy -95 ± 2 kJ/mol
  C=NC=C=CC.C=O   Ea = 225 ± 2 kJ/mol; reaction energy 70 ± 2 kJ/mol  (loss of formaldehyde)
  C=CN=C=C=CC.O   Ea = 285 ± 2 kJ/mol; reaction energy 42 ± 2 kJ/mol  (loss of water)
  C=CC#CNCCO   Ea = 289 ± 2 kJ/mol; reaction energy 4 ± 2 kJ/mol  ([1,5] hydrogen shift)
  C/C=C1\[C]NCCO1   Ea = 350 ± 2 kJ/mol; reaction energy -5 ± 2 kJ/mol

* * *

Reactions of C=CN(C)O.NCCC1=CN1
  C[C@@H]([C@H]1N=C1CCN)N(C)O   Ea = 70 ± 3 kJ/mol; reaction energy -241 ± 3 kJ/mol  (addition)
  C=CN(C)OC1[NH2+][C-]1CCN   Ea = 106 ± 3 kJ/mol; reaction energy -32 ± 3 kJ/mol  (addition)

* * *

Reactions of C=C/C=C(/COC)SS
  C/C=C\C(COC)=S=S   Ea = 85 ± 3 kJ/mol; reaction energy 19 ± 3 kJ/mol  ([1,6] hydrogen shift)
  COCC(=S)/C=C\CS   Ea = 164 ± 3 kJ/mol; reaction energy 23 ± 3 kJ/mol  ([1,5] shift of a group)
  C=C/C=C(/COC)[SH]=S   Ea = 209 ± 3 kJ/mol; reaction energy 92 ± 3 kJ/mol  ([1,2] hydrogen shift)
  COCC1=CCCSS1   Ea = 220 ± 3 kJ/mol; reaction energy -61 ± 3 kJ/mol
  COCC1(SS)C=CC1   Ea = 227 ± 3 kJ/mol; reaction energy 50 ± 3 kJ/mol  (ring closure (ring of 4))
  C=CCC(=C)SS.C=O   Ea = 228 ± 3 kJ/mol; reaction energy 63 ± 3 kJ/mol  (loss of formaldehyde)
  COCC(=S)/C=C/CS   Ea = 247 ± 9 kJ/mol; reaction energy 17 ± 3 kJ/mol  ([1,5] shift of a group)

* * *

Reactions of CC[C@@H](C)[C@]1(C)NO[C@H]1Cl
  CCC(C)C(C)=N.O=CCl   Ea = 186 ± 9 kJ/mol; reaction energy -147 ± 3 kJ/mol  (retro-[2+2] cycloaddition)
  C=C([C@H](C)CC)[C@H](Cl)ON   Ea = 245 ± 9 kJ/mol; reaction energy 2 ± 3 kJ/mol

* * *

Reactions of BN(C)C(=C)C(C)(Cl)SC
  BN(C)/C(C)=C(\C)Cl.C=S   Ea = 175 ± 3 kJ/mol; reaction energy 94 ± 3 kJ/mol

* * *

Reactions of C[SiH2]C/C=C(\C)OCCl
  C=CC(C)OCCl.C=[SiH2]   Ea = 281 ± 3 kJ/mol; reaction energy 222 ± 3 kJ/mol
  C=CC(=C)OCCl.C[SiH3]   Ea = 281 ± 3 kJ/mol; reaction energy 129 ± 3 kJ/mol
  C=O.C[SiH2]C/C=C(\C)Cl   Ea = 303 ± 3 kJ/mol; reaction energy 50 ± 3 kJ/mol  (loss of formaldehyde)
  C=C=CC[SiH2]C.OCCl   Ea = 338 ± 3 kJ/mol; reaction energy 125 ± 3 kJ/mol
  C.C/C(=C\C=[SiH2])OCCl   Ea = 401 ± 3 kJ/mol; reaction energy 189 ± 3 kJ/mol  (loss of methane)
  C/C=C\C[SiH2]C.O=CCl   Ea = 405 ± 3 kJ/mol; reaction energy 12 ± 3 kJ/mol

* * *

Reactions of COC/C(Cl)=C/O
  C=C(Cl)CO.C=O   Ea = 218 ± 2 kJ/mol; reaction energy 63 ± 2 kJ/mol  (loss of formaldehyde)
  COC=C=CO.Cl   Ea = 280 ± 2 kJ/mol; reaction energy 129 ± 2 kJ/mol  (loss of hydrogen chloride)
  C=C(Cl)C=O.CO   Ea = 292 ± 2 kJ/mol; reaction energy 45 ± 2 kJ/mol  (loss of methanol)
  COCC=C=O.Cl   Ea = 301 ± 2 kJ/mol; reaction energy 49 ± 2 kJ/mol  (loss of hydrogen chloride)
  C[C@@H](O)[C@@H](Cl)C=O   Ea = 350 ± 2 kJ/mol; reaction energy -80 ± 2 kJ/mol